Substituent effects on [R]CN=C=S with pyrrole (addition), computed (electronic energies, gas phase; relative to separate molecules; lowest routes found; ±0.8 kcal/mol)

R = methylthio: CSCN=C=S.c1cc[nH]c1 → CS/C=N\C(=S)C1C=CNC1

| R | barrier (kcal/mol) | reaction energy (kcal/mol) |
|---|---|---|
| carboxymethyl | 50.3 | 16.0 |
| methylthio | 46.0 | 11.4 |
| propargyl | 50.4 | 16.2 |
| bromo | 43.4 | 12.1 |
| mercapto | 46.2 | 10.3 |
| hydroxy | 43.1 | 0.5 |
| carbamoyl | 43.5 | 16.6 |